Computed reactions, easiest found (electronic energies, gas phase; from a machine-learned potential, ±0.03 eV)

{"reactant": "CCOC(OC)/C(O)=N\\C", "reactions_ev": [{"product": "CCOC(OC)C(=O)NC", "barrier": 1.47, "reaction_energy": -0.75, "type": "[1,3] hydrogen shift"}]}